Easiest reactions found, calculated (electronic energies, gas phase; relative to separate molecules; products apart, ions in contact; closed-shell steps only; ±3 kJ/mol)

CO[N+](=O)[O-].O=P(O)(O)O

| product | reaction energy (kJ/mol) | barrier (kJ/mol) |
|---|---|---|
| CO.O=[N+]([O-])OP(=O)(O)O | +65 | 150 |
| CON1OOP(O)(O)(O)O1 | +273 | 287 |

* * *

O=[N+]([O-])OCc1ccc(F)cc1.c1cc[nH]c1

| product | reaction energy (kJ/mol) | barrier (kJ/mol) |
|---|---|---|
| Fc1ccc(CON2O[C@H]3C=CN[C@H]3O2)cc1 | +42 | 157 |

* * *

CN(C)C.N#CCO[N+](=O)[O-]

| product | reaction energy (kJ/mol) | barrier (kJ/mol) |
|---|---|---|
| C[N+](C)(C)[O-].N#CCON=O | +68 | 182 |

* * *

CO[N+](=O)[O-].CP(C)C

| product | reaction energy (kJ/mol) | barrier (kJ/mol) |
|---|---|---|
| CO[P+](C)(C)C.O=N[O-] | -167 | 98 |
| CON=O.CP(C)(C)=O | -255 | 131 |

* * *

C=CO.Cc1ccc(CO[N+](=O)[O-])cc1

| product | reaction energy (kJ/mol) | barrier (kJ/mol) |
|---|---|---|
| C[C@]12C=C[C@](CO[N+](=O)[O-])(C=C1)C[C@@H]2O | +9 | 165 |
| CC1=CCC(CC=O)(CO[N+](=O)[O-])C=C1 | +11 | 207 |

* * *

CC(C)CO[N+](=O)[O-].O.O

| product | reaction energy (kJ/mol) | barrier (kJ/mol) |
|---|---|---|
| CC(C)CO[N+]([O-])(O)O.O | +169 | 171 |